Computed reactions and their energies (gas phase, no zero-point energy; relative to the pair in contact; products in contact; closed-shell steps only)

{
 "reactant": "C=C/C=C/CF.C=[OH+]",
 "reactions_kcal_mol": [
  {
   "product": "C=C[CH+]C=C.C=O.F",
   "reaction_energy": -6.0,
   "error": 0.6,
   "type": "loss of hydrogen fluoride"
  }
 ]
}

* * *

{
 "reactant": "C=C(C)NC(C)=O.O=N[O-]",
 "reactions_kcal_mol": [
  {
   "product": "C=C(C)/N=C(/C)O.O=N[O-]",
   "reaction_energy": 10.6,
   "error": 0.7,
   "type": "hydrogen shift, carried by another molecule"
  },
  {
   "product": "C=C(CONO)/N=C(/C)[O-]",
   "reaction_energy": 31.8,
   "error": 0.7
  },
  {
   "product": "C=C(C)ON=O.CC(=N)[O-]",
   "reaction_energy": 41.3,
   "error": 0.7,
   "type": "substitution at carbon"
  },
  {
   "product": "C#CC.CC(N)=O.O=N[O-]",
   "reaction_energy": 34.8,
   "error": 0.7
  },
  {
   "product": "C=C=C.CC(N)=O.O=N[O-]",
   "reaction_energy": 35.3,
   "error": 0.7
  }
 ]
}

* * *

{
 "reactant": "C=C(C)Br.[OH3+]",
 "reactions_kcal_mol": [
  {
   "product": "C[C+](C)Br.O",
   "reaction_energy": -6.7,
   "error": 0.4,
   "type": "hydrogen transfer between molecules"
  }
 ]
}

* * *

{
 "reactant": "C/C=C/c1ccc(C)cc1.[NH4+]",
 "reactions_kcal_mol": [
  {
   "product": "CC[CH+]c1ccc(C)cc1.N",
   "reaction_energy": 16.2,
   "error": 0.8,
   "type": "hydrogen transfer between molecules"
  }
 ]
}

* * *

{
 "reactant": "C/C=C\\Br.O=[N+]=O",
 "reactions_kcal_mol": [
  {
   "product": "C=CC(Br)[N+](=O)O",
   "reaction_energy": -19.9,
   "error": 0.5,
   "type": "addition"
  }
 ]
}

* * *

{
 "reactant": "C/C=C/CC#N.[Br-]",
 "reactions_kcal_mol": [
  {
   "product": "C=CC(C)Br.[C-]#N",
   "reaction_energy": 41.6,
   "error": 0.6
  },
  {
   "product": "C/C=C/Br.[CH2-]C#N",
   "reaction_energy": 61.6,
   "error": 0.6,
   "type": "substitution at carbon"
  }
 ]
}

* * *

{
 "reactant": "C=C/C=C/S(C)(=O)=O.[CH2-]C#N",
 "reactions_kcal_mol": [
  {
   "product": "C=CC(C=S(C)(=O)[O-])CC#N",
   "reaction_energy": -18.6,
   "error": 0.8,
   "type": "addition"
  },
  {
   "product": "C=C/C=C/S(=C)(=O)[O-].CC#N",
   "reaction_energy": -2.9,
   "error": 0.8,
   "type": "hydrogen transfer between molecules"
  },
  {
   "product": "C=CC=C=S(C)(=O)[O-].CC#N",
   "reaction_energy": -0.8,
   "error": 0.8,
   "type": "hydrogen transfer between molecules"
  },
  {
   "product": "CS(=O)([O-])=CC1CC1CC#N",
   "reaction_energy": -12.9,
   "error": 0.8
  },
  {
   "product": "C=C=CC=S(C)(=O)[O-].CC#N",
   "reaction_energy": 1.6,
   "error": 0.8,
   "type": "hydrogen transfer between molecules"
  }
 ]
}

* * *

{
 "reactant": "C=CC=C.CC#[O+]",
 "reactions_kcal_mol": [
  {
   "product": "C=C=O.[CH2+]/C=C/C",
   "reaction_energy": 12.7,
   "error": 0.3,
   "type": "hydrogen transfer between molecules"
  },
  {
   "product": "C=C=O.[CH2+]/C=C\\C",
   "reaction_energy": 17.0,
   "error": 0.3,
   "type": "hydrogen transfer between molecules"
  },
  {
   "product": "C=CC(C#[O+])CC",
   "reaction_energy": -17.9,
   "error": 0.3
  }
 ]
}